Ring closure (ring of 5): 6 computed examples (electronic energies, gas phase; closed-shell steps only; from a machine-learned potential)

reaction energy in eV
C=C(N)C(=S)C(=C)Cl>>C=C1[NH2+]CC(Cl)=C1[S-]  0.95 ± 0.02
C=C(NN)C(=O)N=C=O>>N/[NH+]=C1\CC([O-])=NC1=O  0.43 ± 0.03
C=C(N)C(=S)C(=C)Cl>>[NH2+]=C1CCC(Cl)=C1[S-]  -0.80 ± 0.02
C=C(F)N(C=S)CN>>F[C-]1C[NH2+]CN1C=S  2.65 ± 0.03
C=C(Cl)N(C#CC)C#CC>>C=C(Cl)[N+]1=C=C(C)C(C)=[C-]1  1.01 ± 0.09
C=CC(/C=C/C)CN>>C/C=C/C1[CH-]C[NH2+]C1  2.51 ± 0.03